Calculated relative energies of isomers, kcal/mol (electronic energies, gas phase; best shapes found; ±0.5 kcal/mol)

CC(=S)N[SiH](C)C  0
C=C(SC)[SiH](C)N  17
CS[C@]1(C)N[Si@@H]1C  45
C[SiH-]/[NH+]=C(/C)SC  63